Lowest calculated barriers found (gas phase, electronic energies; products apart; ±0.7 kcal/mol)

{"reactant": "C/C=N/N(C=O)CN=C=O", "reactions_kcal_mol": [{"product": "C=NC(=O)O/C=N/N=C/C", "reaction_energy": 26.0, "barrier": 40.5, "type": "[3,3] sigmatropic shift"}, {"product": "C=NC(=O)C(C)/N=N/C=O", "reaction_energy": 31.3, "barrier": 48.2, "type": "[3,3] sigmatropic shift"}, {"product": "C=NC(=O)O/C=N\\N=C\\C", "reaction_energy": 24.1, "barrier": 58.8, "type": "[3,3] sigmatropic shift"}, {"product": "CC#N.O=C=NC/N=C\\O", "reaction_energy": -3.4, "barrier": 60.7}, {"product": "C=CN1C(=O)NCN1C=O", "reaction_energy": -0.9, "barrier": 70.8}, {"product": "C=CNN(C=O)CN=C=O", "reaction_energy": 9.9, "barrier": 70.9, "type": "[1,3] hydrogen shift"}]}